Computed reactant, transition state and product (gas phase, no zero-point energy; machine-learned potential, ±0.4 kcal/mol)

CPC=C=S → C/P=C/C=S ([1,3] hydrogen shift)

10
reactant, positions in Å
C 1.292 0.657 0.449
P 0.275 -0.809 0.907
C -0.637 -1.118 -0.647
C -1.608 -0.309 -0.985
S -2.752 0.701 -1.301
H 1.736 1.072 1.354
H 2.097 0.336 -0.208
H 0.706 1.427 -0.051
H -0.759 -0.107 1.563
H -0.379 -1.970 -1.260

10
transition state, 40.8 kcal/mol above the reactant
C 1.554 0.495 0.510
P 0.127 -0.593 0.901
C -0.591 -0.915 -0.684
C -1.747 -0.271 -0.417
S -3.099 0.466 -0.956
H 2.100 0.761 1.412
H 2.215 -0.053 -0.168
H 1.219 1.395 -0.003
H -1.546 0.000 0.808
H -0.258 -1.408 -1.582

10
product, -3.0 kcal/mol relative to the reactant
C 1.944 -0.008 0.267
P 0.304 -0.484 0.942
C -0.758 0.056 -0.247
C -2.172 -0.145 -0.088
S -3.298 0.319 -1.173
H 2.439 0.661 0.970
H 2.561 -0.901 0.180
H 1.869 0.476 -0.704
H -2.483 -0.647 0.828
H -0.434 0.554 -1.155

Bond lengths, start to saddle to product (Å; atoms in order): P2-H9 1.41, 1.78, 2.79; C4-H9 2.69, 1.27, 1.09